Calculated reactions, lowest barriers found (electronic energies, gas phase; products apart)

C=C/C(=C\CCl)SCP
1. C/C=C(\C=C\Cl)SCP; Ea = 38.7 ± 0.6 kcal/mol, reaction energy -2.1 ± 0.6 kcal/mol
2. CC1PCS/C1=C/CCl; Ea = 39.3 ± 2.1 kcal/mol, reaction energy -25.5 ± 0.6 kcal/mol
3. C=C=C(C=C)SCP.Cl; Ea = 45.5 ± 0.6 kcal/mol, reaction energy 28.5 ± 0.6 kcal/mol
4. PCSC1=CCCC1Cl; Ea = 54.8 ± 0.7 kcal/mol, reaction energy -17.7 ± 0.6 kcal/mol

* * *

C=NC(S)CC(Br)(CC)CC
1. C=[NH+]C([S-])CC(Br)(CC)CC; Ea = 34.0 ± 0.8 kcal/mol, reaction energy 22.4 ± 0.8 kcal/mol
2. Br.C=NC(S)C=C(CC)CC; Ea = 47.0 ± 0.8 kcal/mol, reaction energy 20.7 ± 0.8 kcal/mol
3. CC[C@]1(Br)CCCN[C@H](S)C1; Ea = 93.8 ± 0.8 kcal/mol, reaction energy -14.4 ± 0.8 kcal/mol